[R]C=C with methaniminium (addition): calculated barriers for 7 substituents R (electronic energies, gas phase; relative to the pair in contact; lowest routes found)

R = fluoro: C=CF.C=[NH2+] → C=[NH+]C(C)F

R,barrier / kcal/mol,reaction energy / kcal/mol
cyclopropyl,17.2 ± 0.5,-22.9 ± 0.5
allyl,20.6 ± 0.5,-29.7 ± 0.5
phenyl,21.2 ± 0.7,-15.3 ± 0.7
methyl,26.7 ± 0.4,-26.2 ± 0.4
fluoro,36.6 ± 0.4,-18.5 ± 0.4
H,37.1 ± 0.3,-26.9 ± 0.3
chloromethyl,37.1 ± 0.4,-18.9 ± 0.4